Lowest calculated barriers found (gas phase, no zero-point energy; products apart; ±0.6 kcal/mol)

product, barrier, reaction energy (kcal/mol)

# CCCOC/N=C\O
C=NC=O.CCCO	23.4	18.4
C=CC.O/C=N\CO	76.3	16.6